Isomers by computed energy, kJ/mol (electronic energies, gas phase; best shapes found; ±1.8 kJ/mol)

isomer,energy
NC(=O)/C=N/O,0
N=C(O)/C=N/O,49
N/C([O-])=C\[NH+]=O,58
NC(=O)CN=O,71
NC(O)=C=NO,191

isomer,energy
C#C/C(O)=C(\O)C(=C)C=O,0
O=C=C1CC=C=C(O)C1O,58
C#C[C@@]1(O)C(=O)C(=C)[C@H]1O,65